C/C=C\OC(F)(F)F with 6 partners: lowest calculated barriers found (gas phase, no zero-point energy; relative to separate molecules)

barrier and reaction energy in eV
ozone → C[C@@H]1OOO[C@@H]1OC(F)(F)F   0.22 ± 0.08   -2.59 ± 0.09
furan → C[C@@H]1[C@H](OC(F)(F)F)[C@@H]2C=C[C@H]1O2   1.07 ± 0.04   -0.55 ± 0.04
methylamine → CNC(C)COC(F)(F)F   2.00 ± 0.03   -0.82 ± 0.03
phosphine → CC(P)COC(F)(F)F   2.18 ± 0.09   -1.08 ± 0.03
ethanol → CCOC(C)COC(F)(F)F   2.30 ± 0.03   -0.74 ± 0.03
silane → CCC([SiH3])OC(F)(F)F   2.38 ± 0.03   -1.12 ± 0.03